Calculated barriers (gas phase, no zero-point energy; closed-shell steps only; machine-learned potential)

Reactant: CN/C=C(\C)CBr
Product: C=C(C)C(Br)NC
Barrier: 20.0 ± 0.5 kcal/mol

Reactant: CN/C=C(\C)CBr
Product: C/N=C\C(C)=C\Br.[H][H]
Barrier: 106.4 ± 0.5 kcal/mol

Reactant: O=C1NSSN1
Product: O=C(N[S-])[NH+]=S
Barrier: 31.3 ± 2.0 kcal/mol

Reactant: O=C1NSSN1
Product: OC1=NSSN1
Barrier: 48.1 ± 0.4 kcal/mol

Reactant: O=C1NSSN1
Product: NSSN=C=O
Barrier: 70.2 ± 0.4 kcal/mol

Reactant: C=C(C)C(P)[SiH](C)C
Product: CC(C)=CP[SiH](C)C
Barrier: 49.5 ± 0.6 kcal/mol

Reactant: C=C(C)C(P)[SiH](C)C
Product: C/C(=C/P)C[SiH](C)C
Barrier: 50.4 ± 0.6 kcal/mol

Reactant: C=C(C)C(P)[SiH](C)C
Product: C[SiH](C)C1PC1(C)C
Barrier: 55.9 ± 0.6 kcal/mol

Reactant: C=C(C)C(P)[SiH](C)C
Product: C=C(C)C=P.C[SiH2]C
Barrier: 67.0 ± 0.6 kcal/mol

Reactant: C=C(SO)C(=N)CF
Product: C=C1S(=O)C1(N)CF
Barrier: 20.7 ± 0.6 kcal/mol

Reactant: C=C(SO)C(=N)CF
Product: C=C1SOC1(N)CF
Barrier: 40.8 ± 2.1 kcal/mol

Reactant: C=C(SO)C(=N)CF
Product: OSC1=C(CF)NC1
Barrier: 49.3 ± 0.6 kcal/mol

Reactant: C=C(SO)C(=N)CF
Product: C=C(SO)/C(N)=C\F
Barrier: 84.7 ± 0.6 kcal/mol

Reactant: O=CC1=CNCCN1
Product: O/C=C1/C=[NH+]CC[N-]1
Barrier: 35.7 ± 0.6 kcal/mol

Reactant: O=CC1=CNCCN1
Product: [O-]/C=C1\C=NCC[NH2+]1
Barrier: 59.4 ± 0.6 kcal/mol

Reactant: O=CC1=CNCCN1
Product: C=C.N=CC(=N)C=O
Barrier: 65.5 ± 0.6 kcal/mol

Reactant: O=CC1=CNCCN1
Product: C=CNC(C=N)C=O
Barrier: 87.0 ± 0.6 kcal/mol

Reactant: CC(CS)[SiH2]O
Product: CCCS[SiH2]O
Barrier: 68.0 ± 0.5 kcal/mol

Reactant: CC(CS)[SiH2]O
Product: C=C(C)[SiH2]O.S
Barrier: 68.4 ± 0.4 kcal/mol

Reactant: CC(CS)[SiH2]O
Product: CCC[SH+][SiH2][O-]
Barrier: 71.2 ± 0.4 kcal/mol

Reactant: CC(CS)[SiH2]O
Product: CCCS.O=[SiH2]
Barrier: 73.5 ± 0.5 kcal/mol

Reactant: CC(CS)[SiH2]O
Product: C=S.CC[SiH2]O
Barrier: 76.6 ± 0.4 kcal/mol

Reactant: CC(CS)[SiH2]O
Product: CC(C=S)[SiH2]O.[H][H]
Barrier: 80.2 ± 0.4 kcal/mol

Reactant: CC(CS)[SiH2]O
Product: CC(S)C[SiH2]O
Barrier: 80.6 ± 0.4 kcal/mol

Reactant: C=C1OC(=O)[C@H](C)[C@@H]1CC
Product: C=C.CC1=CC(C)C(=O)O1
Barrier: 60.2 ± 0.4 kcal/mol

Reactant: C=C1OC(=O)[C@H](C)[C@@H]1CC
Product: C=C(O)C(CC)C(C)=C=O
Barrier: 77.7 ± 0.4 kcal/mol

Reactant: C=C1OC(=O)[C@H](C)[C@@H]1CC
Product: C=C(/C=C/C)O/C(O)=C/C
Barrier: 82.2 ± 0.4 kcal/mol

Reactant: C=C1OC(=O)[C@H](C)[C@@H]1CC
Product: CCC(C(C)=O)C(C)=C=O
Barrier: 85.4 ± 0.4 kcal/mol

Reactant: C=C1OC(=O)[C@H](C)[C@@H]1CC
Product: C=C=C(CC)C(C)C(=O)O
Barrier: 90.5 ± 0.4 kcal/mol

Reactant: C=C1OC(=O)[C@H](C)[C@@H]1CC
Product: C#C[C@@H](CC)[C@@H](C)C(=O)O
Barrier: 93.5 ± 0.4 kcal/mol

Reactant: C=C(SN)C1(N)CCO1
Product: C=C(N)C(=C)SN.C=O
Barrier: 31.2 ± 0.7 kcal/mol

Reactant: C=C(SN)C1(N)CCO1
Product: C=C(SN)C(=N)CCO
Barrier: 53.7 ± 0.6 kcal/mol

Reactant: C=C(SN)C1(N)CCO1
Product: C=C.C=C(SN)C(N)=O
Barrier: 53.9 ± 0.6 kcal/mol

Reactant: C=C(SN)C1(N)CCO1
Product: C/C(SN)=C(/N)CC=O
Barrier: 55.4 ± 0.6 kcal/mol

Reactant: C=C(SN)C1(N)CCO1
Product: NSC1=C(N)OCCC1
Barrier: 65.5 ± 2.1 kcal/mol

Reactant: C=C(SN)C1(N)CCO1
Product: C[C@]1(SN)N[C@]12CCO2
Barrier: 69.3 ± 0.6 kcal/mol